Calculated reactions, lowest barriers found (gas phase, electronic energies; products apart; from a machine-learned potential)

product, barrier, reaction energy (kcal/mol)

# CS[C@@H]1C=CC[C@H]1N
C=S.NC1C=CCC1	45 ± 1	28 ± 1
CSC1=CCC=C1.N	60 ± 1	8 ± 1
CSC1C=CC=C1.N	64 ± 1	12 ± 1
C=CCC(C=N)SC	71 ± 2	13 ± 1
N[C@@H]1C[C@H]2CS[C@@H]1C2	93 ± 1	-17 ± 1

* * *

# NC[C@@H](O)C#CO[C@@H]1CN1
C1=NC1.NCC(O)C=C=O	28 ± 1	-7 ± 1
C=N.OC=C=COC1CN1	48 ± 1	16 ± 1
C=CNC(=C=O)C(O)CN	51 ± 1	-45 ± 1
N/C=C/C#COC1CN1.O	75 ± 1	7 ± 1

* * *

# C/C(=N\N)[C@@](O)(Cl)[C@@H](C)N
C/C(=N\N)C(=O)C(C)N.Cl	36 ± 1	9 ± 1
C/C(NN)=C(/O)Cl.C=CN	64 ± 1	43 ± 1
C=CC(O)(Cl)/C(C)=N/N.N	70 ± 1	22 ± 1
CC(=N\N)/C(Cl)=C(/C)N.O	83 ± 1	13 ± 1